Easiest reactions found, calculated (gas phase, electronic energies; products apart; closed-shell steps only; machine-learned potential)

Reactions of C=CC(CCCS)/N=C\C

| product | reaction energy (kJ/mol) | barrier (kJ/mol) |
|---|---|---|
| C/C=N\C1CCCSCC1 | -72 ± 3 | 262 ± 9 |
| C=CC(CC)/N=C\C.C=S | +112 ± 3 | 383 ± 3 |